Lowest calculated barriers found (gas phase, electronic energies; relative to the pair in contact; products in contact; from a machine-learned potential, ±0.5 kcal/mol)

From COCc1ccc(OC)cc1.[OH-]

| product | barrier (kcal/mol) | reaction energy (kcal/mol) |
|---|---|---|
| CO[CH-]c1ccc(OC)cc1.O | 12.2 | 8.4 |
| O.[CH2-]Oc1ccc(COC)cc1 | 12.7 | 11.8 |
| COCc1[c-]cc(OC)cc1.O | 13.2 | 11.9 |
| COCc1c[c-]c(OC)cc1.O | 15.6 | 11.7 |